Loss of methanethiol: 6 computed examples (gas phase, electronic energies; products apart; closed-shell steps only; ±2 kJ/mol)

(reaction energy, barrier; kJ/mol)
- C/N=C/C(N)CSC → C=C(N)/C=N/C.CS: 52, 304
- CS/C(O)=C(/C)F → CC(F)=C=O.CS: 122, 200
- CSCCCOCS → C=CCOCS.CS: 104, 310
- COC(S)(CBr)OC → COC(=O)CBr.CS: -54, 299
- CS[C@@H]1CCC(=S)O[C@@H]1N → CS.NC1C=CCC(=S)O1: 99, 324
- COC(CP(C)C)(OC)SC → COC(=CP(C)C)OC.CS: 81, 191